[R]C=C=C with hydrogen sulfide (addition): computed barriers against R (electronic energies, gas phase; relative to separate molecules; lowest routes found)

R = dimethylphosphino: C=C=CP(C)C.S → C/C(S)=C\P(C)C

barrier, eV
C=C=CN(C)C.S → C/C(S)=C\N(C)C: 2.18 ± 0.02
C=C=CS(C)=O.S → C/C(S)=C\S(C)=O: 2.15 ± 0.02
C=C=Cc1cccs1.S → C/C(S)=C\c1cccs1: 2.13 ± 0.03
C=C=C[Si](C)(C)C.S → C/C(S)=C\[Si](C)(C)C: 2.19 ± 0.03
C=C=CCF.S → C/C(S)=C\CF: 2.26 ± 0.02
C=C=CP(C)C.S → C/C(S)=C\P(C)C: 2.03 ± 0.02
C=C=CC(C)C.S → C/C(S)=C\C(C)C: 2.16 ± 0.02
C=C=COc1ccccc1.S → C/C(S)=C\Oc1ccccc1: 2.13 ± 0.03
C=C=CBr.S → C/C(S)=C\Br: 2.10 ± 0.02